Ring closure (ring of 4), calculated barrier (gas phase, no zero-point energy; closed-shell steps only; from a machine-learned potential, ±2 kJ/mol)

barrier in kJ/mol
CC(=C=O)/C=C/N>>CC1=CC(N)C1=O  107
C=CN/C(Cl)=C(/Cl)C=C>>C=CNC1(Cl)CC=C1Cl  176
C=N/C(C)=C(\C)C(C)OC>>CO[C@@H](C)[C@]1(C)CN=C1C  169
C=C1OCSCC1=O>>C1OC2=C(CS1)OC2  247
C/C=C/C(=N)CN>>CC1C=C(CN)N1  224
C=NC#CNC>>CNC1=C=NC1  236
C=N/C(C)=C(/Br)CC>>CCC1(Br)CN=C1C  141
C=C=C(Cl)C(=O)F>>C=C1OC(F)=C1Cl  209
CC(=C=O)/C(Br)=C\S>>CC1=C(Br)C(S)C1=O  107
O=C=C1NC(=O)C1=O>>O=C1NC2=C1OC2=O  257